Calculated barriers (electronic energies, gas phase; relative to separate molecules; closed-shell steps only; machine-learned potential)

Start: N=CC(=N)C=S.O=C1N2CC12Br
  N=C(C=S)[CH-]/[NH+]=C(\Br)CN=C=O   activation energy 4.4 ± 0.8 kcal/mol
  N=CC(=C\[S-])/[NH+]=C(/Br)CN=C=O   activation energy 7.8 ± 0.8 kcal/mol

Start: C=Cc1ccccc1
  C1=CC2=CCC2C=C1   activation energy 61.2 ± 0.3 kcal/mol
  C=C[C@@]12C=C[C@H]3[C@@H]1[C@H]32   activation energy 100.4 ± 2.0 kcal/mol
  C=C=C1C=CCC=C1   activation energy 108.1 ± 0.3 kcal/mol
  C=CC1=C=CC=CC1   activation energy 109.5 ± 0.3 kcal/mol
  C1=CC2(C=CC1)C=C2   activation energy 114.2 ± 0.6 kcal/mol

Start: C=CC(F)F.FB(F)F
  FB(F)CC(F)C(F)F   activation energy 39.9 ± 0.6 kcal/mol
  C=C(B(F)F)C(F)F.F   activation energy 56.9 ± 0.7 kcal/mol
  F.FB(F)/C=C\C(F)F   activation energy 57.3 ± 0.7 kcal/mol

Start: NC1=C(F)[SiH2]1.O/C(Cl)=C1/CS1
  N[C@@]1([C@]2(C(=O)Cl)CS2)[SiH2][C@H]1F   activation energy 17.9 ± 0.8 kcal/mol
  N=C1[SiH2][C@@]1(F)[C@@](O)(Cl)[C@@H]1CS1   activation energy 41.0 ± 0.8 kcal/mol